Isomers, calculated energies in kcal/mol (gas phase, electronic energies; best shapes found; ±0.8 kcal/mol)

C[C@H]1C(=O)[C@H](C)C[C@H]1C#CN < C[C@H]1C[C@@H](C#CN)[C@@H](C)C1=O < C/C=C1\OC(N)=C=CCC1C
0.0, 0.8, 23.6